Computed reactions, easiest found (electronic energies, gas phase; products apart; machine-learned potential)

reaction, barrier, reaction energy (kcal/mol)
CCSC(=S)N1CC1 >> C=C/N=C(\S)SCC  45.2 ± 2.1  -9.3 ± 0.6
CCSC(=S)N1CC1 >> C=C.S=C(S)N1CC1  49.0 ± 0.6  +32.6 ± 0.6
CCSC(=S)N1CC1 >> CCSCCN=C=S  52.2 ± 2.1  -22.3 ± 0.6
CCSC(=S)N1CC1 >> SC1(N2CC2)CCS1  85.0 ± 0.6  +11.6 ± 0.6
C=C=C1SC1CC >> C=C1S/C1=C/CC  34.1 ± 2.1  -5.5 ± 0.5
C=C=C1SC1CC >> C=C1C(=S)C1CC  37.4 ± 2.1  +6.0 ± 0.5
C=C=C1SC1CC >> C=C=C=C(S)CC  47.9 ± 2.1  +1.3 ± 0.5
C=C=C1SC1CC >> CC#CS/C=C/C  54.2 ± 0.5  -3.8 ± 0.5
C=C=C1SC1CC >> C=C=C(S)/C=C/C  54.8 ± 0.5  -6.8 ± 0.5
CC/C=C(/CCO)C(O)F >> CC/C=C(\C=O)CCO.F  40.0 ± 0.7  +4.5 ± 0.7
CC/C=C(/CCO)C(O)F >> C/C=C\C(=C\O)CCO.F  56.4 ± 0.7  +11.4 ± 0.7
CC/C=C(/CCO)C(O)F >> CCC[C@@]1(CCO)O[C@@H]1F  65.7 ± 0.7  +10.6 ± 0.7
CC/C=C(/CCO)C(O)F >> C=C/C(=C/CC)C(O)F.O  68.2 ± 0.7  +7.9 ± 0.7
CC/C=C(/CCO)C(O)F >> C/C=C/C(=C/F)CCO.O  70.9 ± 0.7  +14.3 ± 0.7
CC/C=C(/CCO)C(O)F >> CC[C@@H]1OCC[C@H]1[C@@H](O)F  71.4 ± 0.7  -13.9 ± 0.7
CC/C=C(/CCO)C(O)F >> C=O.CC/C=C(/C)C(O)F  90.2 ± 0.7  +17.0 ± 0.7
CN/N=C/CS >> CNNC1CS1  35.6 ± 0.4  +11.3 ± 0.4
CN/N=C/CS >> C=C/N=N/C.S  55.1 ± 2.0  +19.4 ± 0.4
CN/N=C/CS >> CNN/C=C/S  66.4 ± 0.4  +10.7 ± 0.4